Computed reactions, easiest found (gas phase, electronic energies; products apart; closed-shell steps only)

# CC[C@@H]1C(F)=CSC[C@H]1S
1. CC[C@@H]1[C@H](F)[C@@H]2SC[C@H]1S2; barrier 53.9 ± 2.1 kcal/mol, ΔE = -10.4 ± 0.7 kcal/mol
2. C=C.FC1=CC(S)CSC1; barrier 61.5 ± 0.7 kcal/mol, ΔE = 27.4 ± 0.7 kcal/mol  (loss of ethylene)
3. CCC1=CCSC=C1F.S; barrier 71.0 ± 0.7 kcal/mol, ΔE = 17.4 ± 0.7 kcal/mol  (loss of hydrogen sulfide)
4. C=C(S)C(CC)/C(F)=C\S; barrier 76.3 ± 2.2 kcal/mol, ΔE = 19.8 ± 0.7 kcal/mol
5. C=C(S)[C@H](CC)[C@@H](F)C=S; barrier 83.8 ± 2.1 kcal/mol, ΔE = 21.2 ± 0.7 kcal/mol

# CC(C)C(O)P
1. CC(C)C=P.O; barrier 51.3 ± 0.4 kcal/mol, ΔE = 9.5 ± 0.4 kcal/mol  (loss of water)
2. CC(C)C=O.P; barrier 54.5 ± 0.4 kcal/mol, ΔE = 11.8 ± 0.4 kcal/mol
3. CC(C)C=[PH2]O; barrier 65.5 ± 0.4 kcal/mol, ΔE = 9.2 ± 0.4 kcal/mol  ([1,2] shift of a group)
4. CC(C)C1OP1.[H][H]; barrier 84.3 ± 0.4 kcal/mol, ΔE = 27.0 ± 0.4 kcal/mol  (loss of hydrogen)
5. CC(C)C(=O)P.[H][H]; barrier 89.6 ± 0.4 kcal/mol, ΔE = 20.6 ± 0.4 kcal/mol  (loss of hydrogen)
6. CCC.O=CP; barrier 90.5 ± 0.4 kcal/mol, ΔE = 15.7 ± 0.4 kcal/mol

# CC1=CCO[C@@](C)(N)[C@@H]1F
1. CC(=N)C(F)/C(C)=C\CO; barrier 57.9 ± 0.7 kcal/mol, ΔE = 15.7 ± 0.7 kcal/mol
2. CC(=C/CO)/C(F)=C(\C)N; barrier 66.4 ± 0.7 kcal/mol, ΔE = 14.2 ± 0.7 kcal/mol
3. C[C@@H]1[C@@H]2CO[C@@](C)(N2)[C@@H]1F; barrier 80.8 ± 2.1 kcal/mol, ΔE = -1.9 ± 0.7 kcal/mol
4. CC(=N)OC/C=C(/C)CF; barrier 91.1 ± 0.7 kcal/mol, ΔE = 10.4 ± 0.7 kcal/mol

# CN[C@@H](O)[C@](C)(N)O
1. CC(N)(O)C=O.CN; barrier 34.7 ± 0.6 kcal/mol, ΔE = 18.1 ± 0.6 kcal/mol  (loss of methylamine)
2. CNC(O)C(C)=O.N; barrier 37.1 ± 0.6 kcal/mol, ΔE = 10.8 ± 0.6 kcal/mol  (loss of ammonia)
3. C/N=C/C(C)(N)O.O; barrier 54.7 ± 0.6 kcal/mol, ΔE = 12.3 ± 0.6 kcal/mol  (loss of water)
4. CNC(O)C(C)=N.O; barrier 56.5 ± 0.6 kcal/mol, ΔE = 18.8 ± 0.6 kcal/mol  (loss of water)
5. CC(N)=O.C[NH2+][CH-]O; barrier 58.0 ± 0.6 kcal/mol, ΔE = 65.9 ± 0.6 kcal/mol
6. C/N=C\C(C)(N)O.O; barrier 67.0 ± 0.6 kcal/mol, ΔE = 22.7 ± 0.6 kcal/mol  (loss of water)
7. CC(=N)O.C[NH2+][CH-]O; barrier 73.0 ± 0.6 kcal/mol, ΔE = 76.4 ± 0.6 kcal/mol

# B/C(O)=C(\P)OC(=O)CC
1. BC(=O)C(=O)P.CCC=O; barrier 59.0 ± 0.8 kcal/mol, ΔE = 29.1 ± 0.7 kcal/mol
2. BC(O)=C=P.CCC(=O)O; barrier 64.0 ± 0.7 kcal/mol, ΔE = 19.8 ± 0.7 kcal/mol
3. B/C(O)=C1/OC(CC)OP1; barrier 64.3 ± 0.8 kcal/mol, ΔE = -9.1 ± 0.7 kcal/mol

# N[C@@H]1OC[C@@H]1C(P)=S
1. N[C@@H]1OC[C@@H]1C(=P)S; barrier 36.4 ± 0.6 kcal/mol, ΔE = 0.8 ± 0.6 kcal/mol  ([1,3] hydrogen shift)
2. NC1OC/C1=C(/P)S; barrier 59.1 ± 0.6 kcal/mol, ΔE = 2.9 ± 0.6 kcal/mol  ([1,3] hydrogen shift)